Addition, calculated barrier and reaction energy (gas phase, electronic energies; relative to separate molecules; closed-shell steps only; machine-learned potential)

(barrier, reaction energy; kcal/mol)
BrC1=CCC1.Nc1ccccc1 | N=C1C=CC=C[C@@H]1[C@@H]1CC[C@H]1Br | 42.8 ± 0.8 | -3.1 ± 0.8
Cl.FC1=CCC1 | F[C@@H]1CC[C@H]1Cl | 45.6 ± 0.4 | -23.4 ± 0.4
C=C1CCC1=S.CCN(C)SC | CSN(C)CCC1(C)CCC1=S | 54.0 ± 2.2 | -24.1 ± 0.8
CS(=O)C1=CCC1.O=CO | CS(=O)C1(OC=O)CCC1 | 36.0 ± 0.7 | -19.6 ± 0.7
C#CPCOC.C=C1CC1CN | COCP=C=CC[C@@H]1C[C@@H]1CN | 23.0 ± 0.9 | -38.1 ± 0.8
BC.N#CC1=CCC1 | CBC1CCC1=C=N | 50.9 ± 0.6 | -11.1 ± 0.6
C1=C(C2CO2)CC1.NN | NNC1(C2CO2)CCC1 | 49.3 ± 0.6 | -24.9 ± 0.6
C=CO.[SiH3]C1=CCC1 | O=CC[C@@H]1CC[C@H]1[SiH3] | 25.1 ± 0.6 | -33.5 ± 0.6
C#N.CS(=O)(=O)C1=CCC1 | C=S(=O)(OC=N)C1=CCC1 | 54.9 ± 0.7 | +41.9 ± 0.7
BO.O=[N+]([O-])C1=CCC1 | [O-][N+](OBO)=C1CCC1 | 16.6 ± 0.6 | -54.6 ± 0.7
C=COC.CS(=O)(=O)C1=CCC1 | C=S(=O)(OCCOC)C1=CCC1 | 74.1 ± 0.9 | +35.5 ± 0.8
C#N.FC1=CCC1 | N=CC1CC=C1F | 37.0 ± 0.5 | -8.4 ± 0.5
C=COC.O=C(O)CC1=CCC1 | CO[C@@H](C)[C@@]1(CC(=O)O)C=CC1 | 41.6 ± 0.5 | -22.6 ± 0.5
C=CO.FC(F)C1=CCC1 | O=CCC1(C(F)F)CCC1 | 27.2 ± 0.7 | -37.0 ± 0.7
C=C(C)OPC.Cn1oc(=S)c(=O)n1O | C=C(C)OP(C)OC1C(=S)ON(C)N1O | 36.8 ± 1.1 | -34.5 ± 1.1